Loss of methanol, calculated reaction energy (electronic energies, gas phase; products apart, ions in contact; closed-shell steps only; from a machine-learned potential, ±0.6 kcal/mol)

reaction energy in kcal/mol
- CO/C(S)=C(\C)Br → CC(Br)=C=S.CO: 20
- CC#CSCC(N)OC → CC#CSCC=N.CO: 18
- COC/C(Cl)=C\S → C=C(Cl)C=S.CO: 13
- C=C(C)N(O)CCOC → C=CN(O)C(=C)C.CO: 16
- COC(C)(C)NO → CC(C)=NO.CO: 4
- CCN1CC1(S)OC → CCN1CC1=S.CO: 16
- COC(S)B(C)N → CB(N)C=S.CO: 18
- COC(N)(C(C)=O)C(C)C → CC(=O)C(=N)C(C)C.CO: 16
- CCC(=O)C1(OC)C[BH2-][NH2+]C1 → CCC(=O)C1=C[NH2+][BH2-]C1.CO: 20
- C=C(Cl)CC(O)OC → C=C(Cl)/C=C/O.CO: 19
- CCN1CC1(S)OC → CCN1C=C1S.CO: 57
- COC/[N+](C)=C\c1ccc(C(F)(F)F)cc1 → C=[N+]1CC1c1ccc(C(F)(F)F)cc1.CO: 35